Calculated reaction path (gas phase, no zero-point energy; from a machine-learned potential, ±0.6 kcal/mol)

N=C([O-])COC(F)(F)F → O=C1CN1.[O-]C(F)(F)F

Start (Å)
C -0.09 -0.45 -0.12
C 1.24 -0.95 -0.69
O 2.26 -0.79 0.02
N 1.06 -1.54 -1.86
O 0.10 0.87 0.48
C -0.99 1.43 0.95
F -0.68 2.61 1.50
F -1.94 1.67 0.02
F -1.61 0.70 1.91
H -0.42 -1.12 0.67
H -0.84 -0.37 -0.90
H 1.97 -1.92 -2.12

Saddle point (Å), 29 kcal/mol above the start
C 0.17 -0.52 -0.39
C 1.52 -0.77 -0.90
O 2.65 -0.53 -0.53
N 0.93 -1.63 -1.75
O 0.10 1.17 0.79
C -1.07 1.44 1.12
F -1.21 2.53 1.94
F -1.95 1.71 0.07
F -1.75 0.43 1.81
H -0.15 -1.07 0.48
H -0.57 -0.09 -1.03
H 1.39 -2.54 -1.73

Product (Å), 4 kcal/mol from the start
C 0.54 1.60 -0.67
C 1.88 1.02 -0.51
O 3.02 1.11 -0.12
N 0.99 0.21 -1.08
O -0.35 -1.80 0.08
C -1.33 -1.46 0.76
F -1.19 -0.24 1.46
F -2.52 -1.26 0.07
F -1.70 -2.34 1.77
H -0.08 1.66 0.22
H 0.28 2.26 -1.49
H 0.52 -0.63 -0.64

Bond lengths, start to saddle to product (Å; atoms in order): C1-O5 1.46, 2.06, 3.60; C1-N4 2.35, 1.91, 1.52